Computed reactions and their energies (gas phase, electronic energies; products apart; closed-shell steps only; ±0.6 kcal/mol)

**N#CCC(N)C(F)F**
  N.N#C/C=C\C(F)F   ΔE +20.4 kcal/mol  (loss of ammonia)
  C=C=N.N=CC(F)F   ΔE +50.3 kcal/mol
  F.N#CC/C(N)=C\F   ΔE +20.8 kcal/mol  (loss of hydrogen fluoride)
  C=C=N.NC=C(F)F   ΔE +57.6 kcal/mol
  N=C1CC(C(F)F)N1   ΔE +15.8 kcal/mol
  N=C=CC(N)C(F)F   ΔE +27.7 kcal/mol
  CC#N.N=CC(F)F   ΔE +22.4 kcal/mol

* * *

**CCC(N)OC(C)=O**
  CC(=O)O.CCC=N   ΔE +16.7 kcal/mol  (loss of acetic acid)
  C/C=C/N.CC(=O)O   ΔE +18.8 kcal/mol  (loss of acetic acid)
  C=C(O)OC(N)CC   ΔE +31.2 kcal/mol  ([1,3] hydrogen shift)
  C=C=O.CCC(N)O   ΔE +41.4 kcal/mol  (loss of ketene)

* * *

**Clc1ccc([C@H]2C[C@@H]2C2CCC2)cc1**
  C=C(CC1CCC1)c1ccc(Cl)cc1   ΔE -7.3 kcal/mol
  C=C(CC)[C@H]1C[C@@H]1c1ccc(Cl)cc1   ΔE -7.5 kcal/mol

* * *

**CCC(CC)B(O)O**
  CCCCCB(O)O   ΔE +0.4 kcal/mol

* * *

**CC(=O)NC(N)Cc1ccccc1**
  C/C([O-])=N/C([NH3+])Cc1ccccc1   ΔE +35.4 kcal/mol  ([1,3] hydrogen shift)
  CC(N)=O.N=CCc1ccccc1   ΔE +19.4 kcal/mol

* * *

**C[Si](C)(C)CC(N)CC#N**
  C=C=N.C[Si](C)(C)CC=N   ΔE +44.6 kcal/mol
  C=C=N.C[Si](C)(C)/C=C/N   ΔE +45.1 kcal/mol
  C=C=N.C[Si](C)(C)/C=C\N   ΔE +46.7 kcal/mol
  C=CCC#N.C[Si](C)(C)N   ΔE +5.6 kcal/mol
  C=C(N)CC#N.C[SiH](C)C   ΔE +28.0 kcal/mol
  C[Si](C)(C)[C@H]1N[C]C[C@@H]1N   ΔE +42.0 kcal/mol
  C[Si](C)(C)C.N#CCC=N   ΔE +20.2 kcal/mol